Calculated reactions (gas phase, no zero-point energy; products apart; closed-shell steps only; ±0.03 eV)

CC[CH2:1][C:2](OC)(SC)[Br:3] → CC[C@H:1]([C@H:2](OC)SC)[Br:3] (rearrangement): broken C1–H4, C2–Br3; formed C1–Br3, C2–H4; barrier 2.68 eV, reaction energy 0.07 eV

CC[CH2:1][C:2](Br)(OC)[S:3]C → CC/[CH:1]=[C:2](/Br)OC.C[SH:3] (loss of methanethiol): broken C1–H4, C2–S3; formed S3–H4; barrier 2.88 eV, reaction energy 1.14 eV

CC[CH2:1][C:2](Br)(SC)[O:3]C → CC/[CH:1]=[C:2](\Br)SC.C[OH:3] (loss of methanol): broken C1–H4, C2–O3; formed O3–H4; barrier 3.43 eV, reaction energy 0.87 eV